Lowest calculated barriers found (electronic energies, gas phase; products apart; closed-shell steps only)

# CN(N)C(=O)O[SiH](C)Br
  C/[N+](N)=C\O[Si](C)([O-])Br   ΔE = 28 ± 3 kJ/mol; Ea = 269 ± 3 kJ/mol
  C/[N+](N)=C/O[Si](C)([O-])Br   ΔE = 9 ± 3 kJ/mol; Ea = 279 ± 3 kJ/mol
  C=NC(=O)O[SiH](C)Br.N   ΔE = 14 ± 3 kJ/mol; Ea = 310 ± 3 kJ/mol  (loss of ammonia)
  CN1N[C@]1(O)O[Si@@H](C)Br   ΔE = 149 ± 3 kJ/mol; Ea = 312 ± 3 kJ/mol


# C[C@H](O)[C@H](C)C/C=N/O
  C[C@H](O)[C@H](C)C/C=[NH+]/[O-]   ΔE = 52 ± 3 kJ/mol; Ea = 249 ± 3 kJ/mol  ([1,2] hydrogen shift)
  C[C@H](O)[C@H](C)CC#N.O   ΔE = -140 ± 3 kJ/mol; Ea = 250 ± 3 kJ/mol  (loss of water)
  C/C=C(\C)O.C=CNO   ΔE = 136 ± 3 kJ/mol; Ea = 282 ± 3 kJ/mol
  C/C=C(\C)C/C=N/O.O   ΔE = 49 ± 3 kJ/mol; Ea = 300 ± 3 kJ/mol  (loss of water)
  C[C@H](O)[C@H](C)CCN=O   ΔE = 70 ± 3 kJ/mol; Ea = 327 ± 3 kJ/mol  ([1,3] hydrogen shift)


# CCC(O)(CCN)C1CC1
  C=C(C)C(O)(CC)CCN   ΔE = -29 ± 3 kJ/mol; Ea = 329 ± 9 kJ/mol
  C1CC1.CCC(=O)CCN   ΔE = 46 ± 3 kJ/mol; Ea = 362 ± 3 kJ/mol
  CC.NCCC(=O)C1CC1   ΔE = 23 ± 3 kJ/mol; Ea = 369 ± 3 kJ/mol  (loss of ethane)
  C=CCC(O)(CC)CCN   ΔE = -19 ± 3 kJ/mol; Ea = 374 ± 9 kJ/mol
  CCC(=O)C1CC1.CCN   ΔE = 29 ± 3 kJ/mol; Ea = 383 ± 3 kJ/mol


# C[C@H](S)N(C)O[Si@H](C)O
  C[C@@H](O[Si@H](C)O)N(C)S   ΔE = -99 ± 3 kJ/mol; Ea = 233 ± 3 kJ/mol
  C=NC(C)S.C[SiH](O)O   ΔE = -80 ± 3 kJ/mol; Ea = 244 ± 3 kJ/mol
  C/N=C(/C)S.C[SiH](O)O   ΔE = -115 ± 3 kJ/mol; Ea = 253 ± 3 kJ/mol
  C/N=C(\C)S.C[SiH](O)O   ΔE = -103 ± 3 kJ/mol; Ea = 266 ± 3 kJ/mol